Calculated relative energies of isomers, kcal/mol (electronic energies, gas phase; best shapes found; ±0.6 kcal/mol)

C[C@H]1NS[C@@H](C)N1O  0.0
CC(NO)NCC=S  14.4
C=CSNC(C)NO  15.3